[1,3] shift of a group, calculated (gas phase, electronic energies; closed-shell steps only; from a machine-learned potential, ±0.6 kcal/mol)

barrier, reaction energy in kcal/mol
CCCC[Se](C)=O>>[CH2-][Se+](C)OCCC  86.1  27.9
C=C=C1O[C@H](N)CC[C@@]1(Cl)Br>>C=C1C(=O)[C@](Cl)(Br)CC[C@H]1N  48.1  -27.7
C#CC1OCNSC1=O>>O=C1C=C=COCNS1  67.5  0.1
CC(C)CC[Se](C)=O>>[CH2-][Se+](C)OCC(C)C  86.0  27.6